Computed reactions and their energies (gas phase, no zero-point energy; reactants and products apart; closed-shell steps only; ±0.7 kcal/mol)

Reactions of C=C1SCOC=C1O

| product | reaction energy (kcal/mol) |
|---|---|
| CC1=[S+]COC=C1[O-] | +20.2 |
| C=C=C(O)C=O.C=S | +39.6 |
| OC1=C2CC1OCS2 | +48.2 |
| O=C1[C@H]2C[C@@H]1OCS2 | +5.4 |

---

Reactions of C1=NS1.NP(F)C(=O)N1OS1

| product | reaction energy (kcal/mol) |
|---|---|
| C#N.NP(F)N=C=O.O=S=S | -130.7 |

---

Reactions of CCCC1(C(=O)CC)CN1

| product | reaction energy (kcal/mol) |
|---|---|
| C=N/C(CCC)=C(\O)CC | -2.2 |
| CCCC(C=N)C(=O)CC | -12.3 |
| C=CC.CC/C(O)=C1/CN1 | +51.1 |
| CC=C=O.CCCC1CN1 | +33.7 |

---

Reactions of CNC1=CC1=O.NC(C=O)CO

| product | reaction energy (kcal/mol) |
|---|---|
| CNC1=C[C@]1(O)N[C@H](C=O)CO | +1.2 |